Calculated relative energies of isomers, kcal/mol (gas phase, electronic energies; best shapes found; from a machine-learned potential, ±0.7 kcal/mol)

C=C(CN)OC(=O)CCC=O < NC[C@]12C[C@H](CCC1=O)OO2 < NCC1(OO)CC=CCC1=O
0, 45, 58

CN[C@@H](CO)OB[C@@H](Br)CSC < C/[NH+]=C/[C@H](O)O[BH2-][C@@H](Br)CSC < CN[C][C@H](O)[OH+][BH2-][C@@H](Br)CSC
0, 37, 69

C=C1CC[C@](C)(N)[C@@]1(C)OC < CO[C@]1(C)[C@]2(C)CC[C@@]1(C)N2 < C=C(CCC(C)=N)C(C)OC < C=C(CC)C(C)(OC)C(C)=N
0, 8, 10, 11

CC#CC(=S)/C(=C\C)CC < C=C=C=C(CC)C(=S)CC < C=C=C=C1SC1(CC)CC < C#CC#CC(S)(CC)CC
0, 5, 15, 19

CC(C)=C1C=CC=[O+]1 < CC/C=C1\C=CC=[O+]1 < CCC#C/C=C\C=[OH+]
0, 9, 40

CCC(F)(F)CC=O < C[C@]1(F)OCC[C@H]1F < CC1OCCC1(F)F < C=CC(F)(F)C(C)O < C=CC(F)(F)CCO
0, 1, 2, 12, 14